Calculated relative energies of isomers, kJ/mol (gas phase, electronic energies; best shapes found; machine-learned potential, ±3 kJ/mol)

isomer,energy
ClCC1CCC=N1,0
ClC1CCCC=N1,1
[C-]#[N+]C(Cl)CCC,87

isomer,energy
CC(=N)/N=C(\C)C(C)=O,0
CC(=N)/N=C(\C)CC=O,29
C=C(O)/C(C)=N\C(C)=N,42
C/C(N)=N/C1(C)CC1=O,102

isomer,energy
CC/C=N/C([SiH2]F)C(=O)F,0
CC[C@@H]1N[C@@]1([SiH2]F)C(=O)F,24
CC/C=[NH+]\C([SiH2]F)=C(\[O-])F,37

isomer,energy
CCC1=N[C@@](C)(S)C[C@@H]1C,0
CC[C@H]1[C@@H](C)C[C@]2(C)SN12,77
C=C(S)CC(C)C(=N)CC,83